Calculated relative energies of isomers, kJ/mol (electronic energies, gas phase; best shapes found; machine-learned potential, ±2 kJ/mol)

isomer,energy
C/N=C/COC(=N)O,0
C=CN(C)C(=O)ON,81
C=CN(C)C(=O)NO,87
C=CN(C)/C(O)=N/O,120
C=CN(C)C1(O)NO1,212
C/C=[N+](/C)C1([O-])NO1,260